Loss of methane, calculated barrier and reaction energy (gas phase, electronic energies; products apart; closed-shell steps only)

(barrier, reaction energy; kcal/mol)
C=CCN[C@H](OC)[C@H](C)N | C.C=CCNC(C=N)OC | 88.5 ± 2.1 | 19.1 ± 0.7
CC/N=C(\C)CC(C)(O)Cl | C.C=NC(=C)CC(C)(O)Cl | 86.5 ± 0.7 | 28.1 ± 0.7
CC/N=C(/N)OC | C.C/C=N/C(N)=O | 65.0 ± 0.5 | -14.6 ± 0.5
B/C(=C(\C)O)C(C)C=C | B/C(=C/C=C)C(C)=O.C | 63.5 ± 0.7 | 11.1 ± 0.6
CC(S)CCOCCO | C.OCCOCCC=S | 90.1 ± 2.1 | 20.3 ± 0.6
CC[C@](C)(O)[C@H](CN)CO | C.CCC(=O)C(CN)CO | 89.2 ± 0.7 | 2.7 ± 0.7